[3,3] sigmatropic shift: 12 computed examples (electronic energies, gas phase; closed-shell steps only)

barrier, reaction energy in eV
C=C=NC(=C)/N=C(/F)N=O | C=C=NC(F)(CC#N)N=O | 0.82 ± 0.09 | -0.96 ± 0.09
O=C1OC(Cl)=CC(O)C1=O | O=C=C1OC(Cl)(/C=C/O)O1 | 3.63 ± 0.04 | 2.69 ± 0.03
CC=C=COC#N | C#CC(C)N=C=O | 0.88 ± 0.02 | -1.12 ± 0.02
C=CNC1=NCNC1=S | N=CCSC1=C=NCN1 | 4.23 ± 0.03 | 3.24 ± 0.03
C=C1CNC(=C=C=N)C1 | C=C1CC(=N)C(=C=N)C1 | 2.58 ± 0.09 | -0.72 ± 0.03
C/C=C(/N)SN/C=C/C | C[C@H](C=N)[C@H](C)C(N)=S | 0.93 ± 0.03 | -1.33 ± 0.03
CC1=CC(C/N=C\Cl)CC1 | C=N[C@H](Cl)[C@@]1(C)C=CCC1 | 2.17 ± 0.03 | 0.19 ± 0.03
C=CCC1(F)C=CCB1N | C=CCC1C=C(F)B(N)C1 | 1.54 ± 0.03 | -0.18 ± 0.03
C=NC(=O)SN=O | O=C=NCON=S | 0.81 ± 0.02 | -0.18 ± 0.02
C=C1C(=O)N(CC)/C1=C\CN | CC/N=C1/C(=C=O)CC1CN | 3.18 ± 0.09 | 0.61 ± 0.03
N/C=C1/CSC(S)=C1Cl | C=C1[C@H](N)[C@@]1(Cl)C(=S)S | 2.19 ± 0.03 | 1.56 ± 0.03
C#CP(C#C[SiH3])CC=C | C=CCC=C=PC#C[SiH3] | 1.11 ± 0.03 | -0.04 ± 0.03